Computed activation energies (gas phase, no zero-point energy; from a machine-learned potential, ±3 kJ/mol)

CCCO/C(=N/C)OC

| product | barrier (kJ/mol) | kind |
|---|---|---|
| C=CC.CNC(=O)OC | 179 | loss of propene |
| CCCN(C)C(=O)OC | 239 | [1,3] shift of a group |
| C.C=NC(=O)OCCC | 298 | loss of methane |
| CNC1(OC)CCCO1 | 323 |  |
| C=O.CCCO/C=N/C | 391 | loss of formaldehyde |

F[C@@]1(Cl)NC[C@H]2SC=C21

| product | barrier (kJ/mol) | kind |
|---|---|---|
| FC1(Cl)NCC=C1C=S | 80 | ring opening |
| Cl.FC1=NCC2SC=C12 | 107 | loss of hydrogen chloride |
| FC1=C(C=S)C(Cl)CN1 | 157 |  |
| ClC1=NCC2SC=C12.F | 185 | loss of hydrogen fluoride |

O=N/C(=C(/S)Cl)C1(O)CO1

| product | barrier (kJ/mol) | kind |
|---|---|---|
| O=N/C(C(=S)Cl)=C(\O)CO | 75 |  |
| O/N=C(/C(=S)Cl)C1(O)CO1 | 127 |  |
| O.O=N/C(C(=S)Cl)=C1\CO1 | 132 | loss of water |
| O=N/C(C(=O)CO)=C(/S)Cl | 158 |  |
| CO/C(O)=C(\N=O)C(=S)Cl | 170 |  |
| Cl.O=NC(=C=S)C1(O)CO1 | 205 | loss of hydrogen chloride |